Computed reactions and their energies (gas phase, electronic energies; relative to separate molecules; products apart, ions in contact; closed-shell steps only)

product, reaction energy (kcal/mol)

C=C(S)/C=N/S.COC1CNO1
C=C(S)[C@@H](NS)N1C[C@@H](OC)O1	-12.0 ± 0.8  (addition)

* * *

N=C([SiH3])CO.NCC1C=C1P
NC[C@@H]1C[C@@]1(P)NC(=[SiH2])CO	-21.6 ± 0.8  (addition)
NC[C@@H]1[C@@H]([SiH3])[C@@]1(P)N[C]CO	-11.6 ± 0.8

* * *

C[C@@H]1[C@H]2OC[C@@]12F
C=C(F)C(C)C=O	-38.2 ± 0.5
C[C@@H]1C[C@]1(F)C=O	-30.7 ± 0.5
CC1COC=C1F	-31.7 ± 0.5
CC1=CC1(F)CO	-5.4 ± 0.5
C=CC1(F)COC1	-15.3 ± 0.5

* * *

C=CC=[SH+]
C1=C[SH+]C1	10.7 ± 0.3  (ring closure (ring of 4))
CC1C=[S+]1	17.1 ± 0.3
C=C1C[SH+]1	17.6 ± 0.3

* * *

CCCB1NC1F
CCCB(F)C=N	-35.7 ± 0.5
CCCB1C=N1.F	15.2 ± 0.5  (loss of hydrogen fluoride)
FCNB1CCC1	-18.6 ± 0.5
CCCBC(=N)F	6.2 ± 0.5
CC[C@@H]1BN[C@@H]1F	-14.8 ± 0.5
CCC/B=[NH+]\[CH-]F	50.3 ± 2.1  (ring opening)
CC/C=[B-]1/[NH2+]C1F	33.7 ± 0.5

* * *

CC1(N)C=N1.F[C@@]12C[C@@H]1C=N2
C[C@]1(N[C@H]2N[C@]3(F)C[C@H]23)C=N1	-29.7 ± 0.8  (addition)

* * *

CC1=C(F)N(C(C)N)C1
C=C(C)/C(F)=N/C(C)N	-25.9 ± 0.6  (ring opening)
CC1CN=C1F.CC=N	6.7 ± 0.6
CC1=C(F)NC1.CC=N	19.0 ± 0.6
C=CN1CC(C)=C1F.N	22.8 ± 0.6  (loss of ammonia)

* * *

CC(Br)/C=N/[SiH2]S
CC(Br)/C=[NH+]/[SiH2][S-]	4.8 ± 0.5  ([1,3] hydrogen shift)
Br.C=C/C=N/[SiH2]S	19.5 ± 0.5  (loss of hydrogen bromide)
C/C(Br)=C\N[SiH2]S	-1.2 ± 0.5  ([1,3] hydrogen shift)
S[SiH2]/N=C/CCBr	2.4 ± 0.5

* * *

CC[SiH2-](Cl)OO
CC=[SiH2-]Cl.OO	43.8 ± 0.4

* * *

OCOC(O)Br.S=C=NC=S
OC(Br)OCOC(=S)/N=C\S	-8.8 ± 0.8  (addition)
OCOC(Br)O/C(S)=N\C=S	2.8 ± 0.8  (addition)

* * *

C=C/C(C)=C/CCS
CC1=CCC1CCS	8.7 ± 0.6  (ring closure (ring of 4))
C=CC(C)C=C.C=S	33.7 ± 0.6
C=C[C@@H](C)[C@@H]1CCS1	1.9 ± 0.6

* * *

C=C1COC1Cl.CC(O)CSN
C[C@@H](CSN)OC[C@H]1CO[C@H]1Cl	-15.7 ± 0.8  (addition)
C[C@@H](CSN)O[C@]1(C)CO[C@@H]1Cl	-18.8 ± 0.8  (addition)
C[C@@H](O)CSN[C@]1(C)CO[C@H]1Cl	-24.6 ± 0.8  (addition)
C[C@](O)(CSN)[C@]1(C)CO[C@H]1Cl	-28.7 ± 0.8  (addition)